Lowest calculated barriers found (gas phase, no zero-point energy; reactants and products apart; closed-shell steps only)

product, barrier, reaction energy (kcal/mol)

Start: C1COC[SiH2]C1
C[SiH]1CCCO1	61.8 ± 0.4	-45.4 ± 0.4
C1C[OH+]C[SiH-]C1	70.9 ± 0.4	69.9 ± 0.4  (hydrogen shift)
C=CC[SiH2]CO	76.2 ± 0.4	9.6 ± 0.4
C1C[Si@@H]2CO[C@H]12.[H][H]	95.5 ± 0.4	53.9 ± 0.5  (loss of hydrogen)
C1OC[Si@@H]2C[C@H]12.[H][H]	96.5 ± 0.4	49.0 ± 0.4  (loss of hydrogen)

---

Start: C=CN(C=S)CP
C/C=N/C=S.C=P	50.4 ± 0.5	29.8 ± 0.5
C/C=[N+]1/CPC1[S-]	52.0 ± 2.1	26.4 ± 0.5
C=C/N=C\S.C=P	55.8 ± 0.5	31.2 ± 0.5
C/C=[N+](/C=S)[CH-]P	60.5 ± 0.5	41.6 ± 0.5  ([1,4] hydrogen shift)
C=CNC=S.C=P	68.5 ± 0.6	20.4 ± 0.5
C=CN1CPC1S	73.6 ± 0.5	12.3 ± 0.5
S=CN1CCPC1	88.1 ± 0.5	-20.3 ± 0.5

---

Start: CCC=C=CO.CONP(C)O
CC/C=C/C(O)P(C)(=O)NOC	35.0 ± 0.9	-49.8 ± 0.8  (addition)

---

Start: C=C=C=C(C)C#N
[C-]#[N+]C(C)=C=C=C	57.2 ± 0.5	22.5 ± 0.5  ([1,2] shift of a group)
C=C(C#N)C#CC	63.5 ± 0.5	-8.7 ± 0.5  ([1,5] hydrogen shift)
CC(C#N)=C1C=C1	83.5 ± 0.5	11.6 ± 0.5
CC(=C=N)C1=C=C1	108.2 ± 0.5	52.6 ± 0.5

---

Start: BCC(=O)C#CC
B/C=C(\O)C#CC	44.4 ± 0.5	-1.2 ± 0.5  ([1,3] hydrogen shift)
BCC(O)=C=C=C	60.5 ± 0.5	19.1 ± 0.5  ([1,5] hydrogen shift)
B=C.CC=C=C=O	61.7 ± 0.5	44.7 ± 0.5

---

Start: CC/C=C1\COC1F
CCC(F)C1=COC1	58.5 ± 0.6	8.4 ± 0.6  ([1,3] shift of a group)
CC/C=C(/C=O)CF	80.1 ± 0.6	-17.6 ± 0.6

---

Start: C[C@@]1(O)[SiH2][C@](O)(C=S)[C@H]1O
CC(O)(C=O)[SiH2]/C(O)=C/S	18.4 ± 0.7	-16.0 ± 0.7
CC(=O)[SiH2]C(O)(C=S)CO	81.1 ± 0.7	-8.1 ± 0.7

---

Start: C=C=NC(C)N.C=CN=C
C=C[N+](=C)C(=C)[N-]C(C)N	21.8 ± 0.7	15.5 ± 0.7  (addition)
C/C=N/CC=C=NC(C)N	55.9 ± 0.7	-25.5 ± 0.7  (addition)